Addition: 12 computed examples (gas phase, no zero-point energy; relative to separate molecules; machine-learned potential)

reaction energy, barrier in kJ/mol
- C/N=C(\C)NS.CC#CPCN → C/C(=N/S)N(C)/C(C)=C/PCN: -122 ± 4, 161 ± 4
- C/C(=C\O)CN.CC(O)/C=C/S → C[C@H](O)/C=C/S[C@@](C)(CN)CO: -93 ± 4, 192 ± 4
- O=C1C=C[C]S1.S=NC1NO1 → [O-]c1ccc(/[S+]=N\C2NO2)s1: -323 ± 9, -7 ± 9
- C1=NCCO1.C=C(Cl)C(=S)S → C=C(Cl)C(S)(S)C1N=CCO1: -36 ± 3, 149 ± 3
- C=C=NOC=C.SC1=CC1Br → C=C=NOCC[C@H]1C(=S)[C@H]1Br: -141 ± 3, 125 ± 3
- NC(Cl)=C=O.OC/C(O)=N\S → N/C(Cl)=C([O-])\[N+](S)=C(/O)CO: -36 ± 3, -11 ± 3
- C=C1[C@H]2[C@H](F)N12.O=NC1=C(F)C1 → [O-]/N=C1/C[C@@]1(F)CC1=[N+]2[C@@H](F)[C@H]12: -65 ± 9, 45 ± 4
- C=NC(=C)CO.S=C1CCP1 → C=C(CO)N(C)SC1=CCP1: -50 ± 3, 147 ± 3
- CC[C@H]1N[C@@H]1N.O=C=C1CCO1 → CC[C@H]1N[C@@H]1NC(=O)[C@@H]1CCO1: -242 ± 4, 133 ± 4
- CC1OC=C1Cl.SC=C1COC1 → C[C@H]1OC[C@@]1(Cl)C1(C=S)COC1: -144 ± 4, 113 ± 4
- CC(C=O)CBr.F[C@]12O[C@H]1P2 → C[C@@H](CBr)COP1[C@@H]2O[C@@]21F: -132 ± 3, 162 ± 3
- N/C=C(/N)CCl.O=C=C(F)NO → NC(C(=[NH2+])CCl)/C([O-])=C(/F)NO: 0 ± 4, 30 ± 4